Easiest reactions found, calculated (gas phase, electronic energies; products apart; closed-shell steps only; machine-learned potential)

# O=C1C[C@H]2C(=C=S)S[C@@H]12
* [O-]C1=CSC(C#[S+])=CC1, barrier 25.6 ± 0.6 kcal/mol, ΔE = 12.8 ± 2.1 kcal/mol
* [O-]C1=CC(C(=S)C#[S+])C1, barrier 36.7 ± 2.1 kcal/mol, ΔE = 32.8 ± 2.1 kcal/mol
* C=C=O.S=C=C1C=CS1, barrier 50.2 ± 0.6 kcal/mol, ΔE = 26.2 ± 0.6 kcal/mol

# C=C(N)C(C)C(=O)F
* C=C1NC(=O)C1C.F, barrier 49.2 ± 0.6 kcal/mol, ΔE = 16.9 ± 0.6 kcal/mol
* C=C(N)C(C)=C=O.F, barrier 54.6 ± 0.6 kcal/mol, ΔE = 28.0 ± 0.6 kcal/mol
* C=C1N[C@](O)(F)[C@@H]1C, barrier 61.9 ± 0.6 kcal/mol, ΔE = 20.5 ± 0.6 kcal/mol
* C/C=C(/O)F.C=C=N, barrier 63.7 ± 0.6 kcal/mol, ΔE = 52.2 ± 0.6 kcal/mol
* CC(=N)C(C)C(=O)F, barrier 65.1 ± 0.6 kcal/mol, ΔE = -3.6 ± 0.6 kcal/mol
* C[C@H]1C(=N)C[C@@]1(O)F, barrier 65.8 ± 0.6 kcal/mol, ΔE = 18.9 ± 0.6 kcal/mol
* C[C@H]1C(=N)C[C@]1(O)F, barrier 70.3 ± 0.6 kcal/mol, ΔE = 18.2 ± 0.6 kcal/mol
* C=C(N)C(C)(F)C=O, barrier 98.2 ± 0.6 kcal/mol, ΔE = 16.7 ± 0.6 kcal/mol

# NO[C@]1(F)ON[C@@]1(N)F
* F.NOC1(F)ON=C1N, barrier 44.3 ± 0.6 kcal/mol, ΔE = 8.3 ± 0.6 kcal/mol
* N=C(N)F.NOC(=O)F, barrier 45.3 ± 2.1 kcal/mol, ΔE = -54.0 ± 0.6 kcal/mol
* F.N=C1NOC1(F)ON, barrier 50.9 ± 0.6 kcal/mol, ΔE = 15.4 ± 0.7 kcal/mol
* N=C(F)C(F)(ON)ON, barrier 54.3 ± 0.7 kcal/mol, ΔE = -1.8 ± 0.6 kcal/mol

# COC#CC(O)OC
* C=O.COC=C=CO, barrier 44.0 ± 0.3 kcal/mol, ΔE = 3.8 ± 0.3 kcal/mol
* CO.COC#CC=O, barrier 46.8 ± 0.3 kcal/mol, ΔE = 10.5 ± 0.3 kcal/mol
* COC(O)C(C)=C=O, barrier 56.0 ± 2.0 kcal/mol, ΔE = -44.7 ± 0.3 kcal/mol
* C#COC.COC=O, barrier 60.9 ± 0.3 kcal/mol, ΔE = -1.2 ± 0.3 kcal/mol
* CO/C=C1/OC1OC, barrier 78.5 ± 0.3 kcal/mol, ΔE = 1.0 ± 0.3 kcal/mol

# C[C@H](N)[C@@](C)(S)OCCO
* CC(=S)C(C)N.OCCO, barrier 42.8 ± 0.7 kcal/mol, ΔE = 15.3 ± 0.7 kcal/mol
* C=C(S)C(C)N.OCCO, barrier 60.0 ± 0.7 kcal/mol, ΔE = 18.8 ± 0.7 kcal/mol
* CC(C)(OCCO)C(N)S, barrier 80.5 ± 0.7 kcal/mol, ΔE = 1.0 ± 0.7 kcal/mol
* C.CC(N)C(=S)OCCO, barrier 89.3 ± 0.7 kcal/mol, ΔE = 8.1 ± 0.7 kcal/mol

# CSC1=C=CC(C)CC1
* C/C=C/C#CSC.C=C, barrier 49.0 ± 0.6 kcal/mol, ΔE = 21.8 ± 0.6 kcal/mol
* CSC1=C2CC2(C)CC1, barrier 53.5 ± 0.7 kcal/mol, ΔE = 6.6 ± 0.6 kcal/mol
* C=C=C(C/C=C\C)SC, barrier 59.3 ± 0.7 kcal/mol, ΔE = -1.7 ± 0.6 kcal/mol
* C=CC(C)C=C=CSC, barrier 62.5 ± 0.7 kcal/mol, ΔE = 0.5 ± 0.6 kcal/mol
* CS[C@]12C=C[C@H](CC1)C2, barrier 88.7 ± 0.7 kcal/mol, ΔE = -37.0 ± 0.6 kcal/mol